Computed barriers and reaction energies (electronic energies, gas phase; reactants and products apart; closed-shell steps only; machine-learned potential)

reactant: C/[C:2](CS)=[CH:3]\S.C1CC([SH:1])ON1
product: C[C:2](CS)([S:1]C1CCNO1)[CH2:3]S
bonds: broken S1–H4; formed S1–C2, H4–C3
barrier: 193 ± 4 kJ/mol
reaction energy: -96 ± 4 kJ/mol

reactant: C/[C:3](CS)=[CH:4]\S.S[CH:1]1CCN[O:2]1
product: C[C@@:3]1(CS)[C@H:1](S)CCN[O:2][C@H:4]1S
bonds: broken C1–O2; formed C1–C3, O2–C4
barrier: 327 ± 4 kJ/mol
reaction energy: -68 ± 4 kJ/mol

reactant: C/[C:2](CS)=[CH:3]\S.S[CH:1]1CCNO1
product: C[C:2](CS)([C:1]1(S)CCNO1)[CH2:3]S
bonds: broken C1–H4; formed C1–C2, H4–C3
barrier: 352 ± 4 kJ/mol
reaction energy: -71 ± 4 kJ/mol

reactant: C/[C:2](CS)=[CH:3]\S.S[CH:1]1CCNO1
product: C[C@H:2](CS)[C@H:3](S)[C@@:1]1(S)CCNO1
bonds: broken C1–H4; formed C1–C3, H4–C2
barrier: 371 ± 4 kJ/mol
reaction energy: -88 ± 4 kJ/mol

* * *

reactant: F/[CH:2]=C(\Br)O[CH3:1]
product: F[CH2:2][C-](Br)[O+]=[CH2:1]
bonds: broken C1–H3; formed C2–H3
barrier: 248 ± 2 kJ/mol
reaction energy: 168 ± 2 kJ/mol

reactant: C[O:1]/[C:2](Br)=[CH:3]/[F:4]
product: C[O:1]/[CH:3]=[C:2](\Br)[F:4]
bonds: broken O1–C2, C3–F4; formed O1–C3, C2–F4
barrier: 486 ± 2 kJ/mol
reaction energy: 10 ± 2 kJ/mol

* * *

reactant: C=C1OC(Cl)(Cl)CC([OH:2])=[N:1]1
product: C=C1OC(Cl)(Cl)CC(=[O:2])[NH:1]1
bonds: broken O2–H3; formed N1–H3
barrier: 156 ± 3 kJ/mol
reaction energy: -31 ± 3 kJ/mol

reactant: C=C1N=C(O)[CH2:1][C:2](Cl)([Cl:3])O1
product: C=C1N=C(O)[CH:1]=[C:2](Cl)O1.[ClH:3]
bonds: broken C1–H4, C2–Cl3; formed Cl3–H4
barrier: 170 ± 3 kJ/mol
reaction energy: 51 ± 3 kJ/mol

reactant: C=[C:1]1N=[C:2](O)C[C:3](Cl)([Cl:4])[O:5]1
product: C=[C:1]=N[C:2](O)(C[C:3](Cl)=[O:5])[Cl:4]
bonds: broken C1–O5, C3–Cl4; formed C2–Cl4
barrier: 199 ± 3 kJ/mol
reaction energy: 65 ± 3 kJ/mol

reactant: OC1=NC(=[CH2:1])OC(Cl)(Cl)[CH2:2]1
product: OC1=[CH:2]C(Cl)(Cl)OC([CH3:1])=N1
bonds: broken C2–H3; formed C1–H3
barrier: 266 ± 3 kJ/mol
reaction energy: -12 ± 3 kJ/mol

reactant: C=C1N=[C:1]([OH:2])[CH2:3]C(Cl)(Cl)O1
product: C=C(N=[C:1]=[O:2])OC(Cl)(Cl)[CH3:3]
bonds: broken C1–C3, O2–H4; formed C3–H4
barrier: 367 ± 3 kJ/mol
reaction energy: 21 ± 3 kJ/mol